Computed reactions and their energies (gas phase, no zero-point energy; reactants and products apart; from a machine-learned potential, ±0.6 kcal/mol)

# C=COC.O=C(O)CCBr
- COC(C)OC(=O)CCBr: ΔE = -19.8 kcal/mol
- COCCOC(=O)CCBr: ΔE = -10.2 kcal/mol
- COCCO/C(O)=C\CBr: ΔE = 13.0 kcal/mol
- CO[C@@H](C)[C@@H](Br)CC(=O)O: ΔE = -23.2 kcal/mol


# C#[N+][O-].N#CCCBr
- BrCCc1ncno1: ΔE = -53.9 kcal/mol
- N#CCCBr.[C-]#[N+]O: ΔE = 14.7 kcal/mol


# CN1C=COC1N
- CN/C=C\OC=N: ΔE = 6.2 kcal/mol
- CN1[C]COC1N: ΔE = 22.2 kcal/mol